Computed reactions, easiest found (gas phase, no zero-point energy; reactants and products apart; from a machine-learned potential)

Reactant: CC1=NC#S#C1.S=C1O[C@@H]2N[C@H]12
Product: CC1=N[C@]2([C@]34N[C@H]3OC4=S)S[C@H]12
Barrier: 43.2 ± 2.2 kcal/mol
Reaction energy: -65.4 ± 2.2 kcal/mol

---

Reactant: C/C=C/N1CO1.C1NC2=[PH]3NC123
Product: CC(CN1CO1)P12=C3NCC31N2
Barrier: 30.9 ± 0.8 kcal/mol
Reaction energy: -29.2 ± 0.9 kcal/mol

Reactant: C/C=C/N1CO1.C1NC2=[PH]3NC123
Product: CC(CN1CO1)C12NCC13N=[PH]32
Barrier: 41.9 ± 0.9 kcal/mol
Reaction energy: -38.3 ± 0.9 kcal/mol

---

Reactant: CO[C@@H]1N[C@@H]1N.O=C(Br)C1CO1
Product: CO[C@@H]1N[C@@H]1N[C@@](O)(Br)[C@@H]1CO1
Barrier: 32.6 ± 0.8 kcal/mol
Reaction energy: -9.3 ± 0.8 kcal/mol

Reactant: CO[C@@H]1N[C@@H]1N.O=C(Br)C1CO1
Product: CO[C@H]1[C@@H](N)N1C[C@H](O)C(=O)Br
Barrier: 47.3 ± 1.0 kcal/mol
Reaction energy: -35.5 ± 0.8 kcal/mol

---

Reactant: CCC(C)(/N=N/C)OC
Product: C=O.CC/C(C)=N/NC
Barrier: 46.6 ± 0.6 kcal/mol
Reaction energy: 11.3 ± 0.6 kcal/mol

Reactant: CCC(C)(/N=N/C)OC
Product: C=NNC(C)(CC)OC
Barrier: 66.5 ± 0.6 kcal/mol
Reaction energy: 0.1 ± 0.6 kcal/mol

---

Reactant: C=C/C=C(/C(=O)O)C(=O)C=C
Product: C=CC1=C(C(=O)O)C=CCO1
Barrier: 20.3 ± 0.4 kcal/mol
Reaction energy: -6.2 ± 0.5 kcal/mol

Reactant: C=C/C=C(/C(=O)O)C(=O)C=C
Product: O=C(O)[C@@]12C=CCC[C@@H]1C2=O
Barrier: 36.5 ± 0.4 kcal/mol
Reaction energy: 2.0 ± 0.5 kcal/mol

Reactant: C=C/C=C(/C(=O)O)C(=O)C=C
Product: C=C=C/C(C(=O)O)=C(\O)C=C
Barrier: 37.8 ± 0.5 kcal/mol
Reaction energy: 16.2 ± 0.5 kcal/mol

Reactant: C=C/C=C(/C(=O)O)C(=O)C=C
Product: O=C(O)C1=CC2CCC=C1O2
Barrier: 60.5 ± 0.5 kcal/mol
Reaction energy: 25.1 ± 0.5 kcal/mol

Reactant: C=C/C=C(/C(=O)O)C(=O)C=C
Product: C=C1C(=O)C1(/C=C\C)C(=O)O
Barrier: 69.3 ± 0.5 kcal/mol
Reaction energy: 36.7 ± 0.5 kcal/mol

Reactant: C=C/C=C(/C(=O)O)C(=O)C=C
Product: C=C=C1OC(C)C=C1C(=O)O
Barrier: 76.5 ± 0.4 kcal/mol
Reaction energy: 14.0 ± 0.5 kcal/mol

---

Reactant: C#CC(C)(Cl)SS
Product: C#CC(C)=S=S.Cl
Barrier: 28.6 ± 0.5 kcal/mol
Reaction energy: 12.8 ± 0.5 kcal/mol

Reactant: C#CC(C)(Cl)SS
Product: CC(Cl)=C=CSS
Barrier: 41.3 ± 0.6 kcal/mol
Reaction energy: -3.9 ± 0.5 kcal/mol

Reactant: C#CC(C)(Cl)SS
Product: C#CC(C)(S)SCl
Barrier: 42.6 ± 0.6 kcal/mol
Reaction energy: 5.5 ± 0.5 kcal/mol

Reactant: C#CC(C)(Cl)SS
Product: CC(=C=CCl)SS
Barrier: 49.8 ± 0.5 kcal/mol
Reaction energy: -3.2 ± 0.5 kcal/mol

Reactant: C#CC(C)(Cl)SS
Product: C#CC(=C)SS.Cl
Barrier: 56.4 ± 0.6 kcal/mol
Reaction energy: 14.0 ± 0.5 kcal/mol